Easiest reactions found, calculated (gas phase, electronic energies; reactants and products apart; closed-shell steps only)

{"reactant": "CC(C)/C=C\\CCO", "reactions_kcal_mol": [{"product": "C=CCC(C)C.C=O", "barrier": 46.7, "reaction_energy": 20.6, "error": 0.3, "type": "loss of formaldehyde"}, {"product": "CC(C)CC1CCO1", "barrier": 73.0, "reaction_energy": 8.8, "error": 0.3}, {"product": "C=C/C=C\\C(C)C.O", "barrier": 73.2, "reaction_energy": 9.2, "error": 0.3, "type": "loss of water"}, {"product": "CC(C)C1CCCO1", "barrier": 74.4, "reaction_energy": -10.7, "error": 0.3}, {"product": "C.C/C=C/C=C/CO", "barrier": 81.6, "reaction_energy": 16.4, "error": 0.3, "type": "loss of methane"}]}


{"reactant": "C=C=COCCl.CCBCCC", "reactions_kcal_mol": [{"product": "C=CC(OCCl)B(CC)CCC", "barrier": 8.9, "reaction_energy": -47.6, "error": 0.8, "type": "addition"}]}


{"reactant": "C=C1CCN=N1.NCCN=S", "reactions_kcal_mol": [{"product": "NCCNSCC1=CCN=N1", "barrier": 9.1, "reaction_energy": -37.8, "error": 2.1, "type": "addition"}, {"product": "NC/C=N/SCC1CCN=N1", "barrier": 15.2, "reaction_energy": -39.7, "error": 2.2, "type": "addition"}]}


{"reactant": "CCC1=C(S)C1.CS/C(C)=C/O", "reactions_kcal_mol": [{"product": "CC[C@@]1([C@@H](O)[C@H](C)SC)CC1=S", "barrier": 22.8, "reaction_energy": -37.0, "error": 0.8, "type": "addition"}]}


{"reactant": "C=C(O)C(C)(C)C(C)C#CC", "reactions_kcal_mol": [{"product": "CC#CC(C)C(C)(C)C(C)=O", "barrier": 57.0, "reaction_energy": -11.0, "error": 0.5, "type": "[1,3] hydrogen shift"}, {"product": "C.C=C(O)/C(C)=C(\\C)C#CC", "barrier": 111.9, "reaction_energy": 16.3, "error": 0.4, "type": "loss of methane"}]}


{"reactant": "C#CC1C=C1.CNC(N)=C=N", "reactions_kcal_mol": [{"product": "C#C[C@@H]1C[C@H]1[C@@](N)(C#N)NC", "barrier": 6.5, "reaction_energy": -79.9, "error": 0.8, "type": "addition"}]}